Calculated reaction energies (gas phase, no zero-point energy; relative to separate molecules; closed-shell steps only; from a machine-learned potential, ±4 kJ/mol)

C1=CCC=C1.N#CC1=CC(=O)C=CC1=O

| product | reaction energy (kJ/mol) |
|---|---|
| N#C[C@]12C(=O)C=CC(=O)[C@H]1[C@@H]1C=C[C@H]2C1 | -103 |
| N#CC1=CC(=O)[C@H]2[C@@H](C1=O)[C@@H]1C=C[C@H]2C1 | -104 |
| O=C1C=CC(=O)[C@H]2C1=C=N[C@H]1CC=C[C@@H]21 | 48 |
| N=C=C1C(=O)C=CC(=O)C1C1=CC=CC1 | -15 |
| O=C1C=CC(=O)C(/C=N/C2C=CC=C2)=C1 | -14 |

---

CB1CN1C.O=C=NC1=CC1

| product | reaction energy (kJ/mol) |
|---|---|
| CN1CB1CC1C/C1=N/C=O | -82 |
| C=CC(CB1CN1C)N=C=O | -223 |